Calculated start, saddle point and product (gas phase, electronic energies; from a machine-learned potential, ±3 kJ/mol)

C=C1CCC(F)(C(=C)O)S1 → C=C1CCC(C(=C)[O-])=[S+]1.F (loss of hydrogen fluoride)

Start (Å)
C -0.163 -3.033 0.793
C -0.091 -1.745 0.460
C 0.935 -0.748 0.917
C 1.197 0.138 -0.291
C -0.163 0.483 -0.899
F 0.011 0.653 -2.284
C -0.720 1.793 -0.396
C -1.607 1.928 0.587
O -0.126 2.888 -0.954
S -1.241 -0.945 -0.613
H -0.929 -3.685 0.399
H 0.554 -3.450 1.484
H 0.522 -0.149 1.733
H 1.836 -1.243 1.272
H 1.744 1.048 -0.048
H 1.750 -0.419 -1.047
H -1.884 2.915 0.923
H -2.051 1.061 1.044
H 0.201 2.637 -1.823

Saddle point (Å), 134 kJ/mol above the start
C -0.064 -3.150 0.502
C 0.020 -1.822 0.520
C 1.093 -0.940 1.095
C 1.133 0.321 0.230
C -0.268 0.559 -0.248
F 0.549 0.727 -2.368
C -0.841 1.887 -0.505
C -1.953 2.231 0.189
O -0.135 2.650 -1.298
S -1.233 -0.797 -0.201
H -0.899 -3.662 0.046
H 0.715 -3.749 0.948
H 0.818 -0.680 2.120
H 2.049 -1.456 1.117
H 1.499 1.204 0.751
H 1.733 0.177 -0.669
H -2.316 3.246 0.146
H -2.435 1.523 0.842
H 0.312 1.858 -1.961

Product (Å), 104 kJ/mol from the start
C -0.203 -3.195 0.729
C -0.082 -1.870 0.667
C 1.084 -1.005 1.060
C 1.026 0.243 0.181
C -0.413 0.528 -0.079
F 1.660 1.577 -2.463
C -0.873 1.845 -0.485
C -2.171 2.145 -0.075
O -0.052 2.648 -1.016
S -1.383 -0.848 0.035
H -1.101 -3.703 0.410
H 0.613 -3.794 1.105
H 0.968 -0.720 2.109
H 2.019 -1.548 0.956
H 1.501 1.124 0.610
H 1.499 0.086 -0.794
H -2.530 3.161 -0.152
H -2.800 1.397 0.382
H 1.017 2.057 -1.924

Changing bonds at start, saddle and product (Å; atoms numbered as listed): C5-F6 1.40, 2.28, 3.33; O9-H19 0.96, 1.13, 1.52; F6-H19 2.05, 1.22, 0.97


CC#CS/C=N\CC → CC=C=S.[C-]#[N+]CC

Start (Å)
C -1.256 -4.072 1.132
C -0.931 -2.820 0.459
C -0.664 -1.777 -0.093
S -0.339 -0.335 -0.901
C 0.836 0.369 0.258
N 1.411 1.483 0.133
C 1.107 2.312 -1.023
C 0.017 3.312 -0.668
H -1.061 -3.987 2.199
H -0.664 -4.896 0.738
H -2.311 -4.311 1.000
H 1.017 -0.268 1.118
H 2.019 2.837 -1.298
H 0.802 1.707 -1.885
H -0.906 2.796 -0.409
H 0.322 3.917 0.182
H -0.184 3.970 -1.513

Saddle point (Å), 177 kJ/mol above the start
C -0.718 -3.496 1.412
C -0.761 -2.544 0.285
C -1.144 -2.164 -0.845
S -1.243 -1.177 -2.127
C 0.377 -0.060 -0.265
N 0.845 1.006 -0.295
C 1.117 2.313 -0.820
C 0.112 3.317 -0.286
H -0.383 -3.012 2.328
H -0.039 -4.322 1.203
H -1.708 -3.912 1.597
H -0.022 -1.232 0.176
H 2.133 2.582 -0.546
H 1.056 2.231 -1.904
H -0.901 3.002 -0.529
H 0.199 3.417 0.792
H 0.297 4.285 -0.744

Product (Å), 29 kJ/mol from the start
C -1.119 -3.340 0.837
C -0.432 -2.079 0.390
C -0.831 -1.349 -0.619
S -1.315 -0.477 -1.823
C 1.895 0.387 0.995
N 1.584 1.183 0.197
C 1.170 2.154 -0.765
C -0.097 2.861 -0.319
H -1.403 -3.263 1.885
H -0.452 -4.195 0.733
H -2.014 -3.529 0.250
H 0.448 -1.729 0.920
H 1.991 2.858 -0.895
H 1.016 1.635 -1.709
H -0.914 2.151 -0.226
H 0.056 3.353 0.640
H -0.368 3.612 -1.057

Changing bonds at start, saddle and product (Å; atoms numbered as listed): S4-C5 1.79, 2.71, 4.36; C5-H12 1.09, 1.31, 2.56; C2-H12 3.28, 1.51, 1.09